O=CC(F)F with 10 partners: lowest computed barriers found (gas phase, electronic energies; relative to separate molecules; products in contact; ±0.6 kcal/mol)

barrier and reaction energy in kcal/mol
nitrone → CN1COC(C(F)F)O1   2   -23
cyclopentadiene → FC(F)[C@@H]1O[C@@H]2C=C[C@H]1C2   14   -17
hydroxyborane → OBOCC(F)F   15   -59
dimethylborane → CBOC(C)C(F)F   16   -56
hydroxylamine → ONC(O)C(F)F   22   -21
hydrazine → NNC(O)C(F)F   22   -21
aniline → OC(Nc1ccccc1)C(F)F   23   -19
phenol → O[C@]12C=C[C@H](C=C1)[C@@H](C(F)F)O2   28   12
phosphaethene → CPOC=C(F)F   29   -22
trimethylamine → C[N+](C)(C)[C@@H]1O[C@H]1F.[F-]   42   33